Easiest reactions found, calculated (gas phase, electronic energies; products apart)

NC(P)C(F)(F)N=O

| product | barrier (kcal/mol) | reaction energy (kcal/mol) | kind |
|---|---|---|---|
| N=CP.ON=C(F)F | 33.8 ± 0.6 | 12.2 ± 0.6 |  |
| [NH2+]=CC(F)(F)N([O-])P | 36.7 ± 0.6 | 21.8 ± 2.1 | [1,3] shift of a group |
| F.N/C(P)=C(/F)N=O | 72.8 ± 0.6 | 5.8 ± 0.6 | loss of hydrogen fluoride |